Calculated reaction energies (electronic energies, gas phase; products apart; ±3 kJ/mol)

{"reactant": "CN/C(O)=C\\SC(C)=N", "reactions_kj_mol": [{"product": "C[NH2+]/C([O-])=C\\SC(C)=N", "reaction_energy": 55, "type": "[1,3] hydrogen shift"}, {"product": "CN=C=CSC(C)=N.O", "reaction_energy": 110, "type": "loss of water"}, {"product": "C/N=C(/O)C=S.CC=N", "reaction_energy": 120}, {"product": "C.CN/C(O)=C\\SC#N", "reaction_energy": 57, "type": "loss of methane"}]}